Loss of acetone, calculated reaction energy (gas phase, electronic energies; products apart; closed-shell steps only)

(reaction energy; kcal/mol)
- CC(C)(O)OCC=N → CC(C)=O.N=CCO: 8.3 ± 0.6
- C#CCC(C)(C)O → C=C=C.CC(C)=O: 12.4 ± 0.3
- CCOC(CN)OC(C)C → CC(C)=O.CCOCCN: 7.8 ± 0.7
- C=CC(Cl)(Br)OC(C)C → C/C=C(\Cl)Br.CC(C)=O: 4.5 ± 0.6
- CCOC(C)(CC)C(C)(C)O → CC(C)=O.CCOC(C)CC: 9.7 ± 0.4
- CC(=C=O)C(=O)C(C)(C)O → CC(=C=O)C=O.CC(C)=O: 17.4 ± 0.4